Calculated start, saddle point and product (gas phase, electronic energies; ±3 kJ/mol)

C=COSC1(B(N)OC)CC1 → COB(N)C(=S)CCCC=O

Reactant (Å):
C -2.620 2.232 1.105
C -2.531 1.550 -0.030
O -1.493 1.761 -0.907
S -1.124 0.470 -1.902
C -0.230 -0.599 -0.821
B 1.142 -0.124 -0.228
N 1.566 1.207 -0.347
O 1.872 -1.086 0.421
C 3.098 -0.739 1.035
C -0.353 -2.052 -1.278
C -1.037 -1.622 -0.032
H -1.859 2.941 1.394
H -3.474 2.085 1.744
H -3.259 0.818 -0.359
H 0.984 1.898 -0.788
H 2.430 1.562 0.014
H 3.828 -0.407 0.294
H 3.484 -1.625 1.532
H 2.958 0.048 1.777
H 0.546 -2.642 -1.198
H -0.967 -2.244 -2.146
H -0.607 -1.929 0.910
H -2.110 -1.519 -0.057

Transition state (Å), 172 kJ/mol above it:
C -1.746 0.848 0.936
C -2.426 1.320 -0.169
O -1.845 1.966 -1.102
S -0.887 0.462 -2.388
C -0.096 -0.432 -1.242
B 1.102 0.145 -0.401
N 1.467 1.487 -0.550
O 1.721 -0.727 0.458
C 2.781 -0.262 1.272
C -0.476 -1.897 -1.018
C -1.298 -1.432 0.087
H -0.735 1.180 1.120
H -2.290 0.380 1.744
H -3.472 1.027 -0.308
H 0.928 2.079 -1.159
H 2.228 1.939 -0.080
H 3.622 0.076 0.664
H 3.110 -1.088 1.896
H 2.452 0.558 1.913
H 0.389 -2.482 -0.726
H -1.015 -2.318 -1.857
H -0.907 -1.486 1.090
H -2.363 -1.364 -0.045

Product (Å), at -128 kJ/mol:
C -2.275 0.753 0.538
C -3.535 0.516 -0.251
O -4.027 1.304 -1.020
S -0.056 1.151 -2.439
C 0.234 0.125 -1.207
B 1.625 0.157 -0.433
N 2.540 1.183 -0.676
O 1.837 -0.865 0.451
C 3.058 -0.929 1.166
C -0.795 -0.877 -0.763
C -1.399 -0.495 0.597
H -1.755 1.611 0.115
H -2.591 1.019 1.551
H -4.022 -0.462 -0.067
H 2.326 1.882 -1.367
H 3.441 1.271 -0.246
H 3.907 -1.004 0.484
H 3.030 -1.816 1.792
H 3.185 -0.050 1.801
H -0.306 -1.846 -0.655
H -1.579 -0.958 -1.517
H -0.598 -0.355 1.322
H -1.999 -1.336 0.956

Bond lengths, start to saddle to product (Å; atoms in order): O3–S4 1.67, 2.20, 4.22; C5–C11 1.52, 2.05, 2.51; C1–C11 4.32, 2.47, 1.53


CCC(C)(OC)SC=O → C=C(CC)OC.OC=S

Reactant (Å):
C 0.259 -0.059 -2.602
C -0.570 -0.689 -1.491
C -0.170 -0.207 -0.094
C 1.255 -0.600 0.263
O -0.390 1.172 -0.101
C -0.080 1.878 1.088
S -1.408 -1.079 1.002
C -0.810 -1.105 2.654
O 0.176 -0.595 3.122
H -0.119 -0.380 -3.571
H 0.204 1.026 -2.555
H 1.305 -0.355 -2.542
H -0.484 -1.775 -1.519
H -1.624 -0.441 -1.636
H 1.936 -0.044 -0.380
H 1.393 -1.665 0.085
H 1.492 -0.392 1.299
H -0.682 1.522 1.926
H 0.975 1.794 1.347
H -0.321 2.917 0.886
H -1.516 -1.691 3.265

Transition state (Å), 147 kJ/mol above it:
C 0.439 -0.612 -2.662
C -0.392 -0.735 -1.380
C 0.156 0.168 -0.333
C 1.197 -0.242 0.538
O -0.335 1.361 -0.372
C 0.015 2.285 0.674
S -2.116 -0.487 1.558
C -1.156 -1.384 2.614
O 0.098 -1.365 2.697
H 0.039 -1.282 -3.420
H 0.404 0.403 -3.053
H 1.479 -0.879 -2.487
H -0.362 -1.752 -0.997
H -1.429 -0.465 -1.559
H 1.833 0.546 0.924
H 1.748 -1.090 0.143
H 0.639 -0.698 1.522
H -0.245 1.829 1.628
H 1.072 2.532 0.620
H -0.591 3.163 0.490
H -1.671 -2.061 3.306

Product (Å), at 57 kJ/mol:
C 0.305 -0.449 -2.792
C 0.001 -0.889 -1.363
C 0.548 0.060 -0.343
C 1.463 -0.274 0.583
O -0.009 1.278 -0.481
C 0.348 2.255 0.480
S -2.582 -0.159 1.651
C -1.808 -1.188 2.635
O -0.525 -1.508 2.595
H -0.121 -1.153 -3.503
H -0.118 0.533 -2.988
H 1.379 -0.399 -2.962
H 0.411 -1.879 -1.172
H -1.079 -0.941 -1.213
H 1.861 0.428 1.297
H 1.868 -1.274 0.574
H -0.093 -1.021 1.861
H 0.063 1.926 1.480
H 1.418 2.459 0.450
H -0.205 3.151 0.218
H -2.304 -1.720 3.442

Changing bonds at start, saddle and product (Å; atoms numbered as listed): C3–S7 1.87, 3.03, 3.72; C4–H17 1.08, 1.22, 2.15; O9–H17 2.26, 1.46, 0.98